Calculated reactions (gas phase, electronic energies)

product, barrier (kJ/mol)

C=C(N)C(O)(C=O)C(C)(C)C
C/C(N)=C(\O)C=O.C=C(C)C	217 ± 3
CC(=N)C(O)(C=O)C(C)(C)C	267 ± 3
C=C(N)C(=O)C(C)(C)C.[C-]#[O+].[H][H]	270 ± 3

* * *

BC(=C)C(F)(C=C)OC
B/C(C)=C(\F)C=C.C=O	203 ± 3
BC(=C)/C(F)=C/C.C=O	216 ± 3
BC(=C)/C(F)=C\C.C=O	229 ± 3
B[C@@]1(C)CO[C@]1(F)C=C	246 ± 9
B/C(C)=C(\F)OC.C#C	292 ± 3

* * *

CN1CC(=O)C(=S)C1
C=[N+]1CC([O-])=C(S)C1	181 ± 3
C=[N+]1CC(O)=C([S-])C1	256 ± 3